Calculated reaction energies (gas phase, no zero-point energy; reactants and products apart; from a machine-learned potential, ±0.8 kcal/mol)

Reactions of C=C/C=C/OC.NCCC(=O)Cl
- CO[C@@H]1C=CC[C@](Cl)(CCN)O1: energy change -18 kcal/mol  ([4+2] cycloaddition)
- CO/C=C/C(C)O/C(Cl)=C/CN: energy change 10 kcal/mol  (addition)
- CO/C=C/CCO/C(Cl)=C\CN: energy change 8 kcal/mol  (addition)
- COC/C=C\CC(CN)C(=O)Cl: energy change -14 kcal/mol  (addition)
- C=C=C[C@@H](OC)[C@@](O)(Cl)CCN: energy change 12 kcal/mol  (addition)

Reactions of C#[N+][O-].CP(C)CC(=O)Cl
- C#N.CP(C)(=O)CC(=O)Cl: energy change -82 kcal/mol  (substitution at oxygen)
- CP(C)CC(=O)Cl.[C-]#[N+]O: energy change 15 kcal/mol  (hydrogen shift, carried by another molecule)

Reactions of CO.COC(=O)CC(=O)Cl
- COC(=O)CC(O)(Cl)OC: energy change -14 kcal/mol  (addition)
- COC(=O)CC(=O)CO.Cl: energy change -6 kcal/mol
- CCl.COC(=O)CC(=O)O: energy change -19 kcal/mol